Calculated reaction path (gas phase, electronic energies; ±2 kJ/mol)

CNCC(N=O)=C(C)C → C=C(C)/C(CNC)=N/O

21
reactant, positions in Å
C -1.85 -0.88 2.40
N -1.19 -0.01 1.44
C -0.85 -0.73 0.22
C -0.25 0.18 -0.81
N -1.12 0.92 -1.65
O -2.31 0.81 -1.37
C 1.07 0.41 -0.99
C 2.10 -0.23 -0.11
C 1.62 1.29 -2.06
H -1.13 -1.63 2.75
H -2.18 -0.30 3.25
H -2.71 -1.42 1.98
H -1.83 0.74 1.19
H -1.72 -1.22 -0.23
H -0.13 -1.51 0.47
H 1.70 -0.48 0.88
H 2.95 0.43 0.02
H 2.47 -1.15 -0.57
H 2.15 2.13 -1.61
H 2.36 0.73 -2.64
H 0.85 1.67 -2.73

21
transition state, 134 kJ/mol above the reactant
C -0.96 -1.01 2.37
N -0.77 -0.16 1.19
C -1.05 -0.82 -0.11
C -0.40 0.01 -1.17
N -1.13 0.53 -2.21
O -2.33 0.20 -2.25
C 0.91 0.44 -0.97
C 1.63 -0.06 0.14
C 1.51 1.55 -1.79
H -0.21 -1.79 2.35
H -0.82 -0.41 3.27
H -1.95 -1.46 2.38
H -1.33 0.69 1.25
H -2.12 -0.89 -0.30
H -0.64 -1.83 -0.04
H 0.44 0.11 1.01
H 2.61 0.35 0.33
H 1.56 -1.13 0.33
H 1.95 2.29 -1.13
H 2.31 1.14 -2.40
H 0.77 2.01 -2.44

21
product, -48 kJ/mol relative to the reactant
C -1.91 -1.26 2.17
N -1.37 -0.23 1.30
C -0.50 -0.78 0.26
C -0.00 0.30 -0.66
N -0.80 1.10 -1.28
O -2.15 0.96 -1.00
C 1.43 0.49 -0.96
C 2.39 -0.18 -0.30
C 1.77 1.48 -2.03
H -1.13 -1.89 2.63
H -2.50 -0.80 2.96
H -2.57 -1.91 1.59
H -2.21 0.55 -0.11
H -1.11 -1.47 -0.33
H 0.32 -1.37 0.68
H -0.85 0.45 1.84
H 3.43 -0.00 -0.55
H 2.20 -0.89 0.48
H 2.85 1.54 -2.15
H 1.31 1.20 -2.97
H 1.38 2.47 -1.78

Changing bonds at start, saddle and product (Å; atoms numbered as listed): N2–H13 1.01, 1.01, 1.82; C8–H16 1.09, 1.49, 3.94; N2–H16 2.98, 1.25, 1.01; O6–H13 2.60, 3.68, 0.98


CS(=O)C(N)[O-] → COC(N)S[O-] ([1,3] shift of a group)

12
reactant, positions in Å
C -0.13 -0.90 0.75
O 1.06 -1.29 1.03
S -0.36 -0.63 -1.20
C 0.96 0.58 -1.31
O -1.66 0.11 -1.46
H -0.95 -1.64 0.89
H 0.63 1.48 -0.79
H 1.81 0.14 -0.78
H 1.18 0.78 -2.35
N -0.52 0.41 1.29
H -0.44 0.34 2.30
H -1.49 0.60 1.05

12
transition state, 231 kJ/mol above the reactant
C -0.30 -0.76 0.58
O 1.03 -0.93 0.51
S -0.81 -0.61 -1.18
C 1.49 0.36 -0.96
O -1.94 0.42 -1.32
H -0.77 -1.69 0.96
H 1.02 1.30 -0.67
H 2.46 0.21 -0.51
H 1.51 0.24 -2.04
N -0.81 0.41 1.29
H -1.32 0.12 2.11
H -1.47 0.88 0.67

12
product, 24 kJ/mol relative to the reactant
C -0.31 -0.84 0.33
O 1.11 -0.70 0.30
S -1.09 -0.94 -1.34
C 1.52 0.45 -0.39
O -1.61 0.55 -1.56
H -0.47 -1.79 0.83
H 1.18 1.36 0.12
H 2.61 0.44 -0.41
H 1.13 0.46 -1.41
N -0.93 0.26 1.05
H -1.69 -0.12 1.59
H -1.37 0.83 0.31

Changing bonds at start, saddle and product (Å; atoms numbered as listed): S3–C4 1.79, 2.51, 3.11; O2–C4 2.99, 2.02, 1.41